Computed reactions, easiest found (gas phase, electronic energies; reactants and products apart; closed-shell steps only; from a machine-learned potential)

Start: C=C(B(N)[SiH](N)CC)C(C)C

| product | barrier (eV) | reaction energy (eV) | kind |
|---|---|---|---|
| C=C(BN)C(C)C.CC[SiH]=N | 3.40 ± 0.03 | 2.01 ± 0.03 |  |
| C=CC(C)C.CC[SiH](N)B=N | 3.42 ± 0.03 | 1.30 ± 0.03 |  |

Start: O=CC(=O)C1COC1

| product | barrier (eV) | reaction energy (eV) | kind |
|---|---|---|---|
| C=CC(=O)C=O.C=O | 2.23 ± 0.02 | 0.32 ± 0.01 | retro-[2+2] cycloaddition |
| O=CC1=CCOCO1 | 2.63 ± 0.09 | -0.59 ± 0.02 | [1,3] shift of a group |
| O[C]C1COC1.[C-]#[O+] | 2.76 ± 0.01 | 2.39 ± 0.01 | loss of carbon monoxide |
| C1=COC1.O=CC=O | 3.08 ± 0.01 | 1.47 ± 0.01 |  |
| O=CC(O)=C1COC1 | 3.20 ± 0.02 | 0.09 ± 0.01 | [1,3] hydrogen shift |
| C=C(CO)C(=O)C=O | 3.20 ± 0.01 | -0.56 ± 0.01 |  |

Start: C=C(CNCN)ON

| product | barrier (eV) | reaction energy (eV) | kind |
|---|---|---|---|
| C=C(C)ON.N=CN | 2.28 ± 0.03 | -0.05 ± 0.02 |  |
| C=C(CN)ON.C=N | 2.46 ± 0.03 | 0.82 ± 0.02 |  |
| C=NCC(=C)ON.N | 2.58 ± 0.02 | 0.55 ± 0.02 | loss of ammonia |

Start: C=C/N=C(C)\C(F)=C/N

| product | barrier (eV) | reaction energy (eV) | kind |
|---|---|---|---|
| CC1=C(F)C(N)CC=N1 | 1.64 ± 0.03 | -0.79 ± 0.03 | ring closure (ring of 6) |
| C=C=N/C(C)=C(/F)CN | 1.86 ± 0.03 | 0.35 ± 0.03 | [1,5] hydrogen shift |
| CC1=C(F)[C@H](N)[C@@H]2CN12 | 2.13 ± 0.09 | 0.17 ± 0.03 |  |
| CC1=NCCNC=C1F | 2.82 ± 0.03 | -0.58 ± 0.03 |  |
| CC(=C=CN)/N=C\CF | 3.10 ± 0.03 | 0.80 ± 0.03 | [1,5] shift of a group |

Start: C=CC(=N)SC.CC(C)C#CBr

| product | barrier (eV) | reaction energy (eV) | kind |
|---|---|---|---|
| CSC(=N)CCC(Br)=C=C(C)C | 1.26 ± 0.04 | -1.49 ± 0.04 | addition |

Start: N#CC(=O)CCCO

| product | barrier (eV) | reaction energy (eV) | kind |
|---|---|---|---|
| N#CC1(O)CCCO1 | 1.68 ± 0.02 | -0.29 ± 0.02 |  |
| N#C/C(O)=C\CCO | 3.03 ± 0.02 | 0.29 ± 0.02 | [1,3] hydrogen shift |
| N#C/C(O)=C/CCO | 3.26 ± 0.02 | 0.28 ± 0.02 | [1,3] hydrogen shift |
| CCCOC(=O)C#N | 3.69 ± 0.02 | -0.38 ± 0.02 |  |
| C=O.CCC(=O)C#N | 4.18 ± 0.02 | 0.80 ± 0.02 | loss of formaldehyde |

Start: CC(C)(O)N1CO1

| product | barrier (eV) | reaction energy (eV) | kind |
|---|---|---|---|
| CC(C)(O)NC=O | 1.68 ± 0.09 | -2.87 ± 0.02 |  |
| C1NO1.CC(C)=O | 2.08 ± 0.02 | 0.69 ± 0.02 | loss of acetone |

Start: N=C1C=C=CN(N)C1

| product | barrier (eV) | reaction energy (eV) | kind |
|---|---|---|---|
| N=C1C=C=[C-]N([NH3+])C1 | 2.70 ± 0.02 | 2.51 ± 0.03 | [1,3] hydrogen shift |

Start: ClC1=CCS[C]1.NC1CCC=N1

| product | barrier (eV) | reaction energy (eV) | kind |
|---|---|---|---|
| N[C@H]1C[C@@H]([C@H]2SCC=C2Cl)C=N1 | 0.58 ± 0.04 | -2.62 ± 0.04 | addition |
| ClC1=CCS[C@H]1N[C@H]1CCC=N1 | 0.98 ± 0.04 | -2.33 ± 0.04 | addition |

Start: C#CCC=C=O.O=CCOCl

| product | barrier (eV) | reaction energy (eV) | kind |
|---|---|---|---|
| O=C=CC=C=CC(O)COCl | 1.11 ± 0.03 | -0.99 ± 0.03 | addition |
| C#C/C=C/C(=O)C(O)COCl | 1.51 ± 0.03 | -1.22 ± 0.03 | addition |
| C#C/C=C\C(=O)C(O)COCl | 1.53 ± 0.03 | -1.14 ± 0.03 | addition |
| C=C(CC=C=O)O/C=C\OCl | 1.60 ± 0.03 | -1.07 ± 0.03 | addition |
| O=C=CC/C=C/O/C=C/OCl | 1.72 ± 0.03 | -0.93 ± 0.03 | addition |
| O=C=CC=C=COCCOCl | 1.78 ± 0.03 | -0.59 ± 0.03 | addition |

Start: O=CC1=C(CO)CCC1

| product | barrier (eV) | reaction energy (eV) | kind |
|---|---|---|---|
| O/C=C1/CCC/C1=C\O | 1.42 ± 0.02 | 0.27 ± 0.02 | [1,5] hydrogen shift |
| OC1OCC2=C1CCC2 | 1.90 ± 0.02 | 0.04 ± 0.02 |  |
| C=C1CCCC1=C=O.O | 3.75 ± 0.09 | 0.59 ± 0.02 | loss of water |
| C=C(C=O)/C(=C\C)CO | 3.90 ± 0.02 | 0.69 ± 0.02 |  |
| C=O.O=CC1=CCCC1 | 4.24 ± 0.02 | 0.87 ± 0.02 | loss of formaldehyde |

Start: C=C1C=C(Cl)O1.S/C=N/OCCl

| product | barrier (eV) | reaction energy (eV) | kind |
|---|---|---|---|
| CC1(N(C=S)OCCl)C=C(Cl)O1 | 1.03 ± 0.04 | -1.05 ± 0.04 | addition |
| CC1=CC(Cl)(S/C=N/OCCl)O1 | 1.81 ± 0.04 | -1.13 ± 0.04 | addition |